[R]CC(=O)NCCN (loss of methylamine): calculated barriers for 5 substituents R (gas phase, electronic energies; products apart; closed-shell steps only; lowest routes found; ±0.6 kcal/mol)

R = amino: NCCNC(=O)CN → CN.NCCN=C=O

| R | barrier (kcal/mol) | reaction energy (kcal/mol) |
|---|---|---|
| aminomethyl | 89.9 | 20.1 |
| H | 87.3 | 16.2 |
| amino | 89.2 | 21.3 |
| dimethylamino | 93.0 | 19.9 |
| dimethylphosphino | 86.8 | 18.9 |